Lowest calculated barriers found (gas phase, electronic energies; reactants and products apart; closed-shell steps only; from a machine-learned potential)

**CC1C=CC=C1O**
1. CC1=C(O)C=CC1; barrier 1.39 ± 0.01 eV, ΔE -0.09 ± 0.01 eV
2. CC1=CC=CC1O; barrier 1.47 ± 0.01 eV, ΔE 0.19 ± 0.01 eV
3. CC1(O)C=CC=C1; barrier 2.09 ± 0.01 eV, ΔE 0.20 ± 0.01 eV
4. CC1C=CC(O)=C1; barrier 2.23 ± 0.01 eV, ΔE -0.01 ± 0.01 eV
5. CC/C=C\C=C=O; barrier 3.64 ± 0.01 eV, ΔE 0.47 ± 0.01 eV
**C=N[C@@](C#CF)(OC)[C@@H](C)O**
1. C#N.COC(=C=CF)C(C)O; barrier 1.59 ± 0.04 eV, ΔE -0.64 ± 0.03 eV
2. C/N=C(\C#CF)C(C)O.C=O; barrier 1.85 ± 0.03 eV, ΔE 0.21 ± 0.03 eV
3. C=NC(=C=CF)OC.CC=O; barrier 1.87 ± 0.03 eV, ΔE -0.11 ± 0.03 eV
4. C=NC(F)=C=C(OC)C(C)O; barrier 1.93 ± 0.03 eV, ΔE -0.94 ± 0.03 eV
5. C/N=C(\C#CF)OC.CC=O; barrier 2.03 ± 0.03 eV, ΔE 0.12 ± 0.03 eV
6. C/N=C(/C#CF)OC.CC=O; barrier 2.33 ± 0.04 eV, ΔE 0.32 ± 0.03 eV
7. CO[C@]1(C#CF)NCO[C@@H]1C; barrier 2.47 ± 0.03 eV, ΔE -0.40 ± 0.03 eV
**CC(/C=C\O)=C(\S)CS**
1. C/C(=C/C=O)C(S)CS; barrier 1.06 ± 0.03 eV, ΔE -0.30 ± 0.03 eV
2. C[C@@H](/C=C\O)[C@]1(S)CS1; barrier 2.28 ± 0.03 eV, ΔE 0.02 ± 0.03 eV
3. C=C(S)C(C)=C=CO.S; barrier 2.54 ± 0.03 eV, ΔE 1.44 ± 0.03 eV
4. C=C(S)C(=C)/C=C\O.S; barrier 2.71 ± 0.09 eV, ΔE 1.04 ± 0.03 eV
**FC(=S)C1CC1=S**
1. F/C(S)=C/C=C=S; barrier 1.07 ± 0.02 eV, ΔE -0.25 ± 0.02 eV
2. C=C1C=C(F)SS1; barrier 1.17 ± 0.09 eV, ΔE -1.19 ± 0.02 eV
3. FC(=S)/C=C\C=S; barrier 2.14 ± 0.02 eV, ΔE -0.75 ± 0.02 eV
4. FC(=S)/C=C/C=S; barrier 2.18 ± 0.09 eV, ΔE -0.84 ± 0.02 eV
5. F/C(S)=C1\CC1=S; barrier 2.51 ± 0.02 eV, ΔE 0.59 ± 0.02 eV
6. F.S=C=C1CC1=S; barrier 2.71 ± 0.02 eV, ΔE 0.93 ± 0.02 eV
**CC=C1CNC1.CO/C=C/NO**
1. CO/C=C/NOC(C)C1CNC1; barrier 2.12 ± 0.04 eV, ΔE -0.80 ± 0.04 eV
**C/C=N/C=C(\C)OC**
1. CO[C@@]1(C)C=N[C@@H]1C; barrier 1.92 ± 0.02 eV, ΔE 0.58 ± 0.02 eV
2. C=C(/C=N\CC)OC; barrier 2.02 ± 0.02 eV, ΔE 0.40 ± 0.02 eV
3. C/C=N/C(C)C(C)=O; barrier 3.10 ± 0.09 eV, ΔE -0.81 ± 0.02 eV
4. CC/N=C/C1(C)CO1; barrier 4.25 ± 0.02 eV, ΔE 0.32 ± 0.02 eV
**C#CN1NC1C.C=CN=N**
1. CC1NN1C1=CNN=CC1; barrier 0.92 ± 0.03 eV, ΔE -3.04 ± 0.03 eV
2. CC1NN1C1=CCC=NN1; barrier 0.97 ± 0.03 eV, ΔE -3.11 ± 0.03 eV
3. C[C@@H]1N=C=CC[C@@H](N=N)N1; barrier 1.17 ± 0.09 eV, ΔE -2.81 ± 0.03 eV
4. C#CN1NC1CC/C=N\N; barrier 2.12 ± 0.03 eV, ΔE -1.09 ± 0.03 eV
**C=C(N)C(=N)N**
1. CC(=[NH2+])C(=N)[NH-]; barrier 1.96 ± 0.02 eV, ΔE 1.09 ± 0.02 eV
2. C=C(N)C#N.N; barrier 2.76 ± 0.02 eV, ΔE 0.58 ± 0.02 eV
3. CC(=N)C(=N)N; barrier 3.01 ± 0.02 eV, ΔE -0.20 ± 0.02 eV
**CN(CCO)C(C)(C)O**
1. CC(C)=O.CNCCO; barrier 1.80 ± 0.03 eV, ΔE 0.34 ± 0.03 eV
2. C=C(C)N(C)CCO.O; barrier 2.19 ± 0.03 eV, ΔE 0.66 ± 0.03 eV
3. C=O.CN(C)C(C)(C)O; barrier 4.10 ± 0.03 eV, ΔE 0.88 ± 0.03 eV
**C=C1ON(CO)CC1C**
1. CC(=O)C(C)C/N=C/O; barrier 1.47 ± 0.03 eV, ΔE -2.08 ± 0.03 eV
2. C=C1ONCC1C.C=O; barrier 1.98 ± 0.03 eV, ΔE 0.96 ± 0.03 eV
3. C[C@@H]1CN2CO[C@]1(C)O2; barrier 2.23 ± 0.03 eV, ΔE -0.55 ± 0.03 eV
**CCC(C)(O)OC#N**
1. CCC(C)=O.N=C=O; barrier 0.59 ± 0.02 eV, ΔE -0.53 ± 0.02 eV
2. C=C(O)CC.N=C=O; barrier 1.17 ± 0.03 eV, ΔE -0.02 ± 0.02 eV
3. C/C=C(/C)O.N=C=O; barrier 1.20 ± 0.02 eV, ΔE -0.07 ± 0.02 eV
4. CCC(C)=O.N#CO; barrier 1.20 ± 0.02 eV, ΔE 0.54 ± 0.02 eV
**C=CP(C)Cl.CC#CC(N)=O**
1. CC1=C=C(N)OCC1P(C)Cl; barrier 1.86 ± 0.03 eV, ΔE 0.05 ± 0.03 eV
2. CC#CC(C)P(C)Cl.N=C=O; barrier 2.53 ± 0.03 eV, ΔE -0.61 ± 0.03 eV
3. CC#CC(=O)NC(C)P(C)Cl; barrier 2.84 ± 0.03 eV, ΔE -0.95 ± 0.03 eV
4. CC#CCCP(C)Cl.N=C=O; barrier 2.85 ± 0.04 eV, ΔE -0.53 ± 0.03 eV
5. C=C(P(C)Cl)C(N)(O)C#CC; barrier 3.02 ± 0.03 eV, ΔE 0.10 ± 0.03 eV